Computed reactions, easiest found (gas phase, no zero-point energy; products apart; ±3 kJ/mol)

CCOC(/C=C(/C)S)CF
1. CC(S)/C=C/CF.CC=O; Ea = 204 kJ/mol   energy change 32 kJ/mol
2. CCOC(CF)CC(C)=S; Ea = 223 kJ/mol   energy change -12 kJ/mol
3. CC(S)/C=C\CF.CC=O; Ea = 232 kJ/mol   energy change 38 kJ/mol
4. CCO/C=C/C(C)=S.CF; Ea = 253 kJ/mol   energy change 58 kJ/mol
5. CCO/C=C\C(C)=S.CF; Ea = 297 kJ/mol   energy change 71 kJ/mol
6. C/C(S)=C/C(O)CF.C=C; Ea = 316 kJ/mol   energy change 71 kJ/mol
7. CC(S)=C=CCF.CCO; Ea = 333 kJ/mol   energy change 126 kJ/mol
8. C=C=CC(CF)OCC.S; Ea = 355 kJ/mol   energy change 148 kJ/mol
9. C[C@H](S)[C@@H]1CCO[C@H]1CF; Ea = 387 kJ/mol   energy change -57 kJ/mol